Isomers, calculated energies in kJ/mol (gas phase, no zero-point energy; best shapes found; from a machine-learned potential)

isomer,energy
CCCC(N)C=S,0
CCC/C=C\SN,27 ± 2
CCCCC=S=N,105 ± 2
CCCC[C]SN,179 ± 2

isomer,energy
C=NCC(C)P(O)O,0
CC1CN(C)OP1O,106 ± 2
CC(CN(C)O)P=O,223 ± 2

isomer,energy
C=CCC(=O)OCC,0
CCOC1C=CCO1,78 ± 1
C=C/C=C(\O)OCC,92 ± 1

isomer,energy
C[C@@H]1CC[C@@](C)(N)N(C)S1,0
CCC(C)SN(C)C(C)=N,22 ± 3
CNSC(C)CCC(C)=N,48 ± 3

isomer,energy
C/C=C/C=C=S,0
C/C=C\C=C=S,2 ± 2
CC1C=CC1=S,15 ± 2
S=C1C[C@@H]2C[C@H]12,42 ± 2
CC1=C[C@@H]2S[C@H]12,78 ± 2
CC1=CC=C1S,171 ± 2

isomer,energy
CC(C)=C1COC(=N)C1,0
CC(C)=C(CO)CC#N,26 ± 3
CC1(C)[C@H](C#N)[C@@H]1CO,39 ± 3
CC(C)=C(CO)C1C=N1,202 ± 3